Lowest calculated barriers found (gas phase, no zero-point energy)

**[SiH3]c1ccc(C2CO2)cc1**
→ O=CCc1ccc([SiH3])cc1: barrier 53.0 ± 2.1 kcal/mol; ΔE = -21.1 ± 0.7 kcal/mol
→ CC(=O)c1ccc([SiH3])cc1: barrier 64.3 ± 2.1 kcal/mol; ΔE = -29.4 ± 0.7 kcal/mol
→ O=C/C=C1/C=CC([SiH3])=CC1: barrier 80.7 ± 2.2 kcal/mol; ΔE = 3.5 ± 0.7 kcal/mol


**C#CCC(=O)/N=C\S(C)(=O)=O**
→ C#CCC1(O)N=CS(=C)(=O)O1: barrier 53.8 ± 0.8 kcal/mol; ΔE = 38.8 ± 0.8 kcal/mol
→ CS(=O)(=O)/C=N\c1ccco1: barrier 69.6 ± 0.8 kcal/mol; ΔE = -22.8 ± 0.8 kcal/mol
→ CS(=O)(=O)/C=N\C1C=C=CO1: barrier 78.1 ± 0.8 kcal/mol; ΔE = 52.3 ± 0.8 kcal/mol
→ CS1(=O)=CN2C=C(CC2=O)O1: barrier 90.8 ± 0.8 kcal/mol; ΔE = 75.8 ± 0.8 kcal/mol